Loss of hydrogen: 6 computed examples (gas phase, electronic energies; reactants and products apart; closed-shell steps only; ±0.6 kcal/mol)

(barrier, reaction energy; kcal/mol)
OCN=C=S | O=CN=C=S.[H][H] | 93 | 21
C[C@@H]1CCCN(S)[C@@H]1C | CC1=[N+]([S-])CCCC1C.[H][H] | 51 | 26
CBC.OCCN=C=S | CB(C)SC#N.CC=O.[H][H] | 50 | -4
CO/C(O)=C(/C)CF | C=C(CF)C(=O)OC.[H][H] | 54 | 9
OC(CO[SiH3])NS | SNC1CO[SiH2]O1.[H][H] | 43 | -14
O/C(=C\C[SiH2]F)COP | O=C(/C=C\[SiH2]F)COP.[H][H] | 70 | 25